Calculated reactions (gas phase, electronic energies; relative to the pair in contact; from a machine-learned potential, ±0.6 kcal/mol)

reactant: COCO[CH2:1]C#N.[OH-:2]
product: COCO[CH-:1]C#N.[OH2:2]
bonds: broken C1–H3; formed H3–O2
barrier: 2 kcal/mol